Calculated reactions, lowest barriers found (gas phase, no zero-point energy; products in contact; machine-learned potential, ±0.4 kcal/mol)

reactant: C/C(O)=[O+]/CBr
product: Br.C=[O+]C(C)=O
reaction energy: 22.3 kcal/mol
barrier: 25.1 kcal/mol

reactant: C/C(O)=[O+]/CBr
product: C=[O+]C(C)(O)Br
reaction energy: 25.1 kcal/mol
barrier: 43.2 kcal/mol

reactant: C/C(O)=[O+]/CBr
product: C=C([OH2+])OCBr
reaction energy: 40.3 kcal/mol
barrier: 81.5 kcal/mol